Calculated relative energies of isomers, kcal/mol (electronic energies, gas phase; best shapes found)

| isomer | energy |
|---|---|
| F[C@@]12CCS[C@H]1CC=N2 | 0 |
| F[C@@]12CC=N[C@H]1CCS2 | 2 ± 1 |
| FCCC1N=CCC1=S | 6 ± 1 |
| FC1=CC=NC1CCS | 9 ± 1 |

---

| isomer | energy |
|---|---|
| CC(=S)[C@@H]1/C(=C/Cl)[C@H]1O | 0 |
| CC(=S)[C@@H]1/C(=C/Cl)[C@@H]1O | 0 |
| C/C(S)=C\C(O)C#CCl | 9 ± 1 |
| C/C(S)=C\C(O)=C\[C]Cl | 14 ± 1 |

---

| isomer | energy |
|---|---|
| CC#C/C=C\CCC(C)=O | 0 |
| C#C/C(C)=C(\C)CCC=O | 9 ± 1 |
| CC1=C=C[C@@H]2CC[C@@]1(C)O2 | 21 ± 1 |

---

| isomer | energy |
|---|---|
| CC(C)[SiH]1OCC(=O)O1 | 0 |
| CC(C)C1O[SiH2]OC1=O | 5 ± 1 |
| CC(C)[SiH2]OC(=O)C=O | 44 ± 1 |
| CC(CC(=O)C=O)[SiH2]O | 49 ± 1 |

---

| isomer | energy |
|---|---|
| C=CC(N)(O)C(F)=C=CC | 0 |
| C=CC1(N)OC(CC)=C1F | 2 ± 1 |
| CC(C#CF)C/C=C(\N)O | 11 ± 1 |

---

| isomer | energy |
|---|---|
| CNCC(C)(O)NS | 0 |
| CNCC(C)(S)NO | 31 ± 1 |
| CNCC(C)([S-])[NH2+]O | 42 ± 1 |

---

| isomer | energy |
|---|---|
| S=C/C=C1/CCN1 | 0 |
| S/C=C\C1=NCC1 | 6 ± 1 |
| C=NC(=C)C1CS1 | 8 ± 1 |
| C1CC(C2CS2)=N1 | 10 ± 1 |
| S/C=C/C1=NCC1 | 11 ± 1 |
| C=C(S)C1=NCC1 | 12 ± 1 |
| S=CCC1=NCC1 | 13 ± 1 |
| C1C/C(=C2/CS2)N1 | 24 ± 1 |

---

| isomer | energy |
|---|---|
| S=C1SCOC2=C1S2 | 0 |
| [CH2-][S+]1S/C1=C1\SC1=O | 1 ± 1 |
| C=[S+]C(=S)C1=C([O-])S1 | 1 ± 1 |
| [C]1S[C@@]23OCS[C@@]12S3 | 33 ± 1 |

---

| isomer | energy |
|---|---|
| Nc1cco[n+](=O)c1 | 0 |
| C#CC(=[NH2+])CON=O | 29 ± 1 |
| C#C/C(N)=C/[N+](=O)O | 31 ± 1 |
| C#CC(=[NH2+])C[N+](=O)[O-] | 37 ± 1 |
| NC1=C=CO[N+](=O)C1 | 77 ± 2 |

---

| isomer | energy |
|---|---|
| C=C(O)/C(=C\O)CC | 0 |
| C=C(O)/C(=C/O)CC | 3 ± 1 |
| C=C(O)/C(=C\C)CO | 9 ± 1 |
| CCC1(CO)CC1=O | 22 ± 1 |
| C#CC(O)(CC)CO | 25 ± 1 |
| C=C1OC1(CC)CO | 26 ± 1 |